Computed barriers for different R in [R]CC(=O)C(O)C(C)=O ([1,3] hydrogen shift) (gas phase, electronic energies; closed-shell steps only; lowest routes found)

R = chloromethyl: CC(=O)C(O)C(=O)CCCl → CC(=O)/C(O)=C(\O)CCCl

R,barrier / kcal/mol,reaction energy / kcal/mol
hydroxy,61.9 ± 0.4,3.0 ± 0.4
methoxy,67.5 ± 0.4,-1.9 ± 0.4
H,59.9 ± 0.4,2.4 ± 0.3
2-oxopropyl,63.4 ± 0.5,-0.2 ± 0.5
amino,67.8 ± 0.6,-1.9 ± 0.6
mercapto,70.1 ± 0.6,1.3 ± 0.6
chloromethyl,68.7 ± 0.7,2.7 ± 0.7